Calculated barriers (gas phase, no zero-point energy; relative to separate molecules; closed-shell steps only)

product, barrier (eV)

From O.O=C=NCc1ccncc1
O=C(O)NCc1ccncc1	1.53 ± 0.03  (addition)
OC(O)=NCc1ccncc1	1.88 ± 0.03  (addition)
O=C=NCC1(O)C=CN=CC1	2.82 ± 0.03  (addition)
O=C=NC[C@H]1C=CN=C[C@@H]1O	3.32 ± 0.03  (addition)
From CCPC(C)(CN)C(C)=O
CC=O.CCP/C(C)=C/N	2.94 ± 0.03  (loss of acetaldehyde)
C.CC/P=C(/C)CN.[C-]#[O+]	3.33 ± 0.03
C.CCPC1(C)CNC1=O	3.87 ± 0.03  (loss of methane)
C.C=PC(C)(CN)C(C)=O	3.95 ± 0.09  (loss of methane)